Isomers, calculated energies in kcal/mol (electronic energies, gas phase; best shapes found; ±0.6 kcal/mol)

| isomer | energy |
|---|---|
| CCC1N=C(N)SCN1 | 0 |
| CCC1NCSC(=N)N1 | 3 |
| C=NC(CC)NC(N)=S | 5 |

---

| isomer | energy |
|---|---|
| C/C=C\CC(=O)SC | 0 |
| C=CCCC(=O)SC | 1 |
| CSC1(O)C=CCC1 | 3 |
| CSC1(O)CC=CC1 | 3 |
| CSC1=CCC(C)O1 | 7 |
| C=CC/C=C(\O)SC | 20 |

---

| isomer | energy |
|---|---|
| CC(=O)SCS(C)(=O)=O | 0 |
| CC(=O)CS(=O)(=O)CS | 7 |
| CC(=O)SC=S(C)(=O)O | 36 |
| C=S(=O)(O)CSC(C)=O | 47 |
| CC1(O)OS(C)(=O)=CS1 | 50 |
| C=S1(=O)CSC(C)(O)O1 | 52 |

---

| isomer | energy |
|---|---|
| CC(=O)OCSC(=O)CC#N | 0 |
| CC(=O)OCS/C(O)=C/C#N | 8 |
| CC(=O)OCSC(=O)C=C=N | 19 |
| C=C(O)OCSC(=O)CC#N | 27 |

---

| isomer | energy |
|---|---|
| C#C/C(F)=C(\F)C=O | 0 |
| C#CC(F)C(F)=C=O | 13 |
| O=C/C(F)=C1C=C/1F | 21 |
| C#CC1(F)OC=C1F | 28 |

---

| isomer | energy |
|---|---|
| OB(O)OC1(COC(F)(F)F)CS1 | 0 |
| O=C(CSCB(O)O)OC(F)(F)F | 4 |
| O=C(COC(F)(F)F)SCB(O)O | 10 |
| OB1CSC(O)(COC(F)(F)F)O1 | 13 |
| O=C(COC(F)(F)F)OB(O)CS | 15 |
| OB(O)CS/C(O)=C\OC(F)(F)F | 30 |

---

| isomer | energy |
|---|---|
| O=C=C=C=NCOCCl | 0 |
| C=NC#CC(=O)OCCl | 3 |
| C=NC(=C=C=O)OCCl | 7 |
| ClCOC1=C=C=NCO1 | 48 |
| OC(=C=C1C=N1)OCCl | 53 |

---

| isomer | energy |
|---|---|
| CC(=N)C(O)O | 0 |
| C/C(CO)=N\O | 33 |
| C/C(CO)=[NH+]\[O-] | 45 |
| C/C(=C\O)NO | 48 |

---

| isomer | energy |
|---|---|
| CSC(=O)CS(C)(=O)=O | 0 |
| CS/C(O)=C/S(C)(=O)=O | 11 |
| COC(=S)CS(C)(=O)=O | 13 |
| CSC(=O)C=S(C)(=O)O | 32 |
| C=S(C)(=O)OC(=O)SC | 43 |
| C=S(=O)(O)CC(=O)SC | 48 |
| C=S1(=O)CC(O)(SC)O1 | 65 |

---

| isomer | energy |
|---|---|
| N=CN(CN)[SiH2]Br | 0 |
| Br[SiH2]N1CNNC1 | 25 |
| C=NNCN[SiH2]Br | 25 |
| Br[SiH2]N1[CH-]N[NH2+]C1 | 102 |